Computed reactions, easiest found (electronic energies, gas phase; products apart; closed-shell steps only; ±0.03 eV)

reaction, barrier, reaction energy (eV)
C=C(C)C(C)P(N)CCC>>C=C(C)CC.CCCP=N  3.74  1.24
C=C(C)C(C)P(N)CCC>>C=C(C)C(C)P=N.CCC  3.83  1.17
C=C(C)C(C)P(N)CCC>>C.C#CC(C)P(N)CCC  5.29  1.39
C=C(C)/C=C/Br>>CC1=CC(Br)C1  1.77  0.29
C=C(C)/C=C/Br>>Br.C#CC(=C)C  3.21  1.43